Easiest reactions found, calculated (gas phase, electronic energies; relative to separate molecules; products apart, ions in contact; closed-shell steps only)

reactant: CC1CCC=CC1=S
product: CC1=C(S)C=CCC1
barrier: 63.4 ± 0.6 kcal/mol
reaction energy: +4.8 ± 0.6 kcal/mol

reactant: CC1CCC=CC1=S
product: CC1CC=CC=C1S
barrier: 64.0 ± 0.6 kcal/mol
reaction energy: +4.9 ± 0.6 kcal/mol

reactant: CC1CCC=CC1=S
product: S[C@]12C=CCC[C@H]1C2
barrier: 69.7 ± 2.1 kcal/mol
reaction energy: +16.0 ± 0.6 kcal/mol

reactant: CC1CCC=CC1=S
product: C=C/C=C\C(S)=C/C
barrier: 76.1 ± 0.6 kcal/mol
reaction energy: +24.8 ± 0.6 kcal/mol

reactant: CC1CCC=CC1=S
product: S=C1C[C@H]2CC[C@@H]1C2
barrier: 96.8 ± 0.6 kcal/mol
reaction energy: -3.4 ± 0.6 kcal/mol

reactant: CC(Br)OC=N.N#CSCC=O
product: C[C@H](Br)O/C=N/[C@H](O)CSC#N
barrier: 35.7 ± 0.8 kcal/mol
reaction energy: -15.9 ± 0.8 kcal/mol

reactant: CC(Br)OC=N.N#CSCC=O
product: CC(Br)O/C=N/C(=N)SCC=O
barrier: 49.5 ± 0.8 kcal/mol
reaction energy: -15.6 ± 0.8 kcal/mol

reactant: COC/[NH+]=C/C(C)=O
product: C=O.C=[NH+]CC(C)=O
barrier: 34.6 ± 0.6 kcal/mol
reaction energy: +0.5 ± 0.6 kcal/mol

reactant: COC/[NH+]=C/C(C)=O
product: C[OH+]C/N=C/C(C)=O
barrier: 39.5 ± 0.6 kcal/mol
reaction energy: +27.4 ± 0.6 kcal/mol

reactant: COC/[NH+]=C/C(C)=O
product: COC[NH+]=C=C(C)O
barrier: 62.8 ± 0.6 kcal/mol
reaction energy: +27.4 ± 0.6 kcal/mol

reactant: COC/[NH+]=C/C(C)=O
product: C=C=O.C=[NH+]COC
barrier: 63.0 ± 0.6 kcal/mol
reaction energy: +20.9 ± 0.6 kcal/mol

reactant: COC/[NH+]=C/C(C)=O
product: C=O.C=[NH+]/C=C(/C)O
barrier: 66.9 ± 2.1 kcal/mol
reaction energy: 0.0 ± 0.6 kcal/mol

reactant: COC/[NH+]=C/C(C)=O
product: C=C(O)/C=[NH+]/COC
barrier: 73.8 ± 0.6 kcal/mol
reaction energy: -2.7 ± 0.6 kcal/mol

reactant: COC1[SiH2]OC(C)=C1O
product: CO[SiH2]/C=C(/O)C(C)=O
barrier: 30.4 ± 0.7 kcal/mol
reaction energy: -16.1 ± 0.6 kcal/mol

reactant: COC1[SiH2]OC(C)=C1O
product: CO/C([SiH3])=C(\O)C(C)=O
barrier: 61.8 ± 0.6 kcal/mol
reaction energy: +23.1 ± 0.6 kcal/mol

reactant: COC1[SiH2]OC(C)=C1O
product: CO.Cc1o[siH]cc1O
barrier: 62.4 ± 0.6 kcal/mol
reaction energy: +26.8 ± 0.6 kcal/mol

reactant: COC1[SiH2]OC(C)=C1O
product: C=C1O[SiH2]C(OC)C1=O.[H][H]
barrier: 67.2 ± 0.6 kcal/mol
reaction energy: +27.0 ± 0.6 kcal/mol

reactant: COC1[SiH2]OC(C)=C1O
product: C=C=C(O)C(OC)[SiH2]O
barrier: 84.1 ± 0.6 kcal/mol
reaction energy: +21.2 ± 0.6 kcal/mol

reactant: CC(=S)C(C)(N)F
product: C=C(N)C(C)=S.F
barrier: 40.3 ± 0.5 kcal/mol
reaction energy: +12.2 ± 0.5 kcal/mol

reactant: CC(=S)C(C)(N)F
product: CC(=N)C(C)=S.F
barrier: 42.8 ± 0.5 kcal/mol
reaction energy: +11.5 ± 0.5 kcal/mol

reactant: CC(=S)C(C)(N)F
product: C=C(S)C(C)(N)F
barrier: 59.7 ± 0.5 kcal/mol
reaction energy: +1.4 ± 0.5 kcal/mol

reactant: CC(=S)C(C)(N)F
product: C[C@]1(S)C[C@]1(N)F
barrier: 71.3 ± 0.5 kcal/mol
reaction energy: +14.7 ± 0.5 kcal/mol

reactant: N[C@@]12C[C@@](Br)(C1)C(=O)[C@]2(O)Br
product: Br.N[C@@]12C[C@@](Br)(C1)C(=O)C2=O
barrier: 35.5 ± 0.8 kcal/mol
reaction energy: +16.8 ± 0.8 kcal/mol

reactant: N[C@@]12C[C@@](Br)(C1)C(=O)[C@]2(O)Br
product: C=C(Br)C(=O)C(O)(Br)C(=C)N
barrier: 54.6 ± 2.1 kcal/mol
reaction energy: +12.0 ± 0.8 kcal/mol

reactant: N[C@@]12C[C@@](Br)(C1)C(=O)[C@]2(O)Br
product: C[C@@]1(Br)CC(=N)[C@@](O)(Br)C1=O
barrier: 89.3 ± 0.8 kcal/mol
reaction energy: -14.0 ± 0.8 kcal/mol

reactant: C=CC(O)SC.O=C1C=COC1
product: CS/C(O)=C/CC1CC(=O)CO1
barrier: 37.2 ± 0.8 kcal/mol
reaction energy: -20.6 ± 0.8 kcal/mol

reactant: C=CC(O)SC.O=C1C=COC1
product: CS/C(O)=C\COC1C=COC1
barrier: 52.0 ± 0.9 kcal/mol
reaction energy: +3.3 ± 0.8 kcal/mol

reactant: C=C(Br)CCC.C[Si]1(F)C=N1
product: CC/C=C(/Br)C[C@H]1N[Si@@]1(C)F
barrier: 22.0 ± 0.8 kcal/mol
reaction energy: -26.6 ± 0.8 kcal/mol

reactant: C=C(Br)CCC.C[Si]1(F)C=N1
product: CCC[C@]1(Br)C[C@@H]1/N=[Si](/C)F
barrier: 27.9 ± 0.8 kcal/mol
reaction energy: -16.8 ± 0.8 kcal/mol

reactant: C=C1SCCC1O
product: CC1SCCC1=O
barrier: 55.6 ± 0.5 kcal/mol
reaction energy: -12.3 ± 0.5 kcal/mol

reactant: C=C1SCCC1O
product: C[C@]12O[C@H]1CCS2
barrier: 57.8 ± 0.5 kcal/mol
reaction energy: +8.0 ± 0.5 kcal/mol

reactant: C=C1SCCC1O
product: C=C1C=CCS1.O
barrier: 69.0 ± 0.5 kcal/mol
reaction energy: +8.8 ± 0.5 kcal/mol

reactant: C=C1SCCC1O
product: C=CC(O)C(C)=S
barrier: 80.9 ± 0.5 kcal/mol
reaction energy: +15.6 ± 0.5 kcal/mol

reactant: C=C1SCCC1O
product: C=C(C=O)SCC
barrier: 91.0 ± 0.5 kcal/mol
reaction energy: +9.0 ± 0.5 kcal/mol

reactant: CC(=O)CC/[O+]=C/[SiH3]
product: CC1=[O+]CC1.O=C[SiH3]
barrier: 18.9 ± 0.6 kcal/mol
reaction energy: +11.4 ± 0.6 kcal/mol

reactant: C=C(CCC)C(C)(P)S
product: C=C(CCC)C(C)=P.S
barrier: 57.0 ± 0.7 kcal/mol
reaction energy: +13.2 ± 0.6 kcal/mol

reactant: C=C(CCC)C(C)(P)S
product: C=C(CCC)C(C)=S.P
barrier: 64.4 ± 0.6 kcal/mol
reaction energy: +15.3 ± 0.7 kcal/mol

reactant: NC1=NCNO1.O/C=C(\S)CO
product: N[C@]1([C@H](O)[C@@H](S)CO)N=CNO1
barrier: 50.0 ± 0.9 kcal/mol
reaction energy: -15.9 ± 0.8 kcal/mol

reactant: NC1=NCNO1.O/C=C(\S)CO
product: N[C@]1([C@@H](O)[C@H](S)CO)N=CNO1
barrier: 54.0 ± 0.8 kcal/mol
reaction energy: -14.6 ± 0.8 kcal/mol

reactant: NC1=NCNO1.O/C=C(\S)CO
product: NC1=NCN(C(S)(CO)CO)O1
barrier: 83.5 ± 0.8 kcal/mol
reaction energy: -17.5 ± 0.8 kcal/mol